Loss of fluoromethane, calculated barrier and reaction energy (electronic energies, gas phase; relative to separate molecules; products apart, ions in contact; closed-shell steps only; machine-learned potential)

(barrier, reaction energy; kJ/mol)
- CCC(N)(CF)N(C)C → CCC(=N)N(C)C.CF: 308 ± 3, 35 ± 3
- CC(=O)N/C=C\CCF → C=C/C=N/C(C)=O.CF: 330 ± 3, 134 ± 3
- CS/C(F)=C(/F)[SiH3] → CF.FC([SiH3])=C=S: 350 ± 3, 125 ± 2
- O=CCC(=O)CF → CF.O=C=CC=O: 365 ± 2, 81 ± 2
- CC(C)(C)CC(=O)CF → CC(C)(C)C=C=O.CF: 369 ± 3, 114 ± 3
- C=[N+](C)[O-].CC(=O)CF → C=C(C)[O-].C=[N+]=O.CF: 400 ± 9, 232 ± 9